Easiest reactions found, calculated (electronic energies, gas phase; products apart; closed-shell steps only)

reactant: CC(=O)OC(O)/C=C/C(=O)[N+](=O)[O-]
product: CC(=O)OC(O)/C=C/C(=O)ON=O
barrier: 28.2 ± 0.9 kcal/mol
reaction energy: -13.0 ± 0.9 kcal/mol

reactant: CC(=O)OC(O)/C=C/C(=O)[N+](=O)[O-]
product: CC(=O)O[C@@H](O)[C@H](C=C=O)ON=O
barrier: 32.1 ± 0.9 kcal/mol
reaction energy: 2.2 ± 0.9 kcal/mol

reactant: CC(=O)OC(O)/C=C/C(=O)[N+](=O)[O-]
product: CC(=O)O/C(O)=C\C=C=O.O=NO
barrier: 53.5 ± 0.9 kcal/mol
reaction energy: 17.2 ± 0.9 kcal/mol

reactant: CC(=O)OC(O)/C=C/C(=O)[N+](=O)[O-]
product: CC(=O)OOC(/C=C/O)C(=O)N=O
barrier: 126.2 ± 2.3 kcal/mol
reaction energy: 65.2 ± 2.2 kcal/mol

reactant: COC(=O)C(O)/C=C\C=O
product: COC(=O)/C(O)=C\C=C/O
barrier: 26.6 ± 0.4 kcal/mol
reaction energy: -2.6 ± 0.4 kcal/mol

reactant: COC(=O)C(O)/C=C\C=O
product: COC(=O)[C@@H]1O[C@H]1/C=C\O
barrier: 34.7 ± 0.5 kcal/mol
reaction energy: 15.2 ± 0.4 kcal/mol

reactant: CS(=O)(=O)C(O)/C=C/C(=O)c1cccs1
product: CS(=O)(O)=C(O)/C=C/C(=O)c1cccs1
barrier: 65.2 ± 1.1 kcal/mol
reaction energy: 44.0 ± 1.1 kcal/mol

reactant: C#CC(=O)/C=C/C(O)CCO
product: C#CC(=O)C[C@@H]1O[C@H]1CCO
barrier: 70.5 ± 0.5 kcal/mol
reaction energy: 12.9 ± 0.4 kcal/mol

reactant: C#CC(=O)/C=C/C(O)CCO
product: C#CC(O)CCO.C=C=C=O
barrier: 71.0 ± 0.5 kcal/mol
reaction energy: 47.6 ± 0.4 kcal/mol

reactant: C#CC(=O)/C=C/C(O)CCO
product: C#CC(=O)/C=C/C=O.CCO
barrier: 94.6 ± 0.5 kcal/mol
reaction energy: 15.9 ± 0.5 kcal/mol

reactant: C#CC(=O)/C=C/C(O)CCO
product: C#CC(=O)C=C.O=CCCO
barrier: 95.4 ± 0.5 kcal/mol
reaction energy: 16.0 ± 0.4 kcal/mol

reactant: C#CC(=O)/C=C/C(O)CCO
product: C#CC(=O)/C=C/C(C)O.C=O
barrier: 97.5 ± 0.5 kcal/mol
reaction energy: 20.5 ± 0.4 kcal/mol

reactant: O=C(/C=C/CO)c1ccc(Cl)cc1
product: O=CCCC(=O)c1ccc(Cl)cc1
barrier: 76.6 ± 0.9 kcal/mol
reaction energy: -12.5 ± 0.9 kcal/mol

reactant: Cc1ccc(C(=O)/C=C\CO)cc1
product: C=CC(=O)c1ccc(C)cc1.C=O
barrier: 97.7 ± 0.5 kcal/mol
reaction energy: 21.2 ± 0.5 kcal/mol

reactant: O=C(/C=C/CO)c1ccncc1
product: C=CC(=O)c1ccncc1.C=O
barrier: 95.3 ± 0.8 kcal/mol
reaction energy: 21.0 ± 0.8 kcal/mol

reactant: CC#CC(O)/C=C\C(=O)B(O)O
product: CC#C/C(O)=C\C=C(/O)B(O)O
barrier: 26.8 ± 0.8 kcal/mol
reaction energy: -10.2 ± 0.8 kcal/mol

reactant: CC#CC(O)/C=C\C(=O)B(O)O
product: CC#C[C@@H]1C=C[C@@](O)(B(O)O)O1
barrier: 36.0 ± 0.8 kcal/mol
reaction energy: -6.0 ± 0.8 kcal/mol

reactant: CC#CC(O)/C=C\C(=O)B(O)O
product: CC1=C2[C@@H](C=C(B(O)O)O1)[C@H]2O
barrier: 41.8 ± 0.9 kcal/mol
reaction energy: 3.5 ± 0.8 kcal/mol

reactant: CC#CC(O)/C=C\C(=O)B(O)O
product: C#CC.O=C/C=C\C(=O)B(O)O
barrier: 80.5 ± 0.8 kcal/mol
reaction energy: 14.3 ± 0.9 kcal/mol

reactant: CC#CC(O)/C=C\C(=O)B(O)O
product: CC=C=C(O)/C=C\C(=O)B(O)O
barrier: 82.7 ± 0.9 kcal/mol
reaction energy: -9.1 ± 0.9 kcal/mol